Ring closure (ring of 4): 6 computed examples (electronic energies, gas phase; closed-shell steps only; from a machine-learned potential, ±0.6 kcal/mol)

(barrier, reaction energy; kcal/mol)
C=C(C)C(P)=C=S → CC1=C(P)C(=S)C1: 30.7, 0.3
O=N/N=C(\Br)CO → OCC1(Br)N=NO1: 37.3, 2.1
C=C(O)/C(N)=C(\C)CC → CCC1(C)CC(O)=C1N: 42.5, 6.2
C=C/C(=C\NNC)SC → CNNC1CC=C1SC: 49.5, 9.9
C=C=C1C=C[SiH2]C=C1C → C=C1C2=CC1[SiH2]C=C2C: 65.3, 42.7
C/C=C1\C=C(S)OBN1 → C[C@@H]1C2=C[C@@]1(S)OBN2: 87.3, 71.2